Calculated relative energies of isomers, kcal/mol (gas phase, no zero-point energy; best shapes found; ±0.6 kcal/mol)

C=N/C=C\SC  0.0
CSC1C=NC1  7.6
C=NC[C]SC  45.0

---

C=C1[C@]2(C#N)CC[C@]12C  0.0
C#CC1(C)CCC1=C=N  26.6
CC1=C=CNC#CCC1  34.4
C#C[C@@]1(C)CC[C@@]12C=N2  38.8

---

NC1=C=CSC=C(F)C1  0.0
C#C/C(N)=C\C(F)=C/S  7.5
C#CC(=N)C/C(F)=C/S  8.4
C=C=C(N)CC(F)=C=S  21.5
C#C[C@@]1(N)C[C@@]1(F)C=S  23.0

---

CCCCCSC(C)=O  0.0
CCCCCOC(C)=S  12.2
CC(=S)C(C)CCCO  19.5
C=C(S)OCCCCC  29.6

---

CC(C)CC(=O)C(=O)Cl  0.0
CC(C)C(C=O)C(=O)Cl  0.6
CC(C)=C(CO)C(=O)Cl  9.5
C[C@@H]1C[C@]1(CO)C(=O)Cl  12.7
CC(C)C1(C(=O)Cl)CO1  20.1
CC(C)C1(Cl)OCC1=O  21.1

---

CNC(=S)SC(C)C  0.0
CSC(=N)SC(C)C  8.1
C/N=C(/S)SC(C)C  15.0

---

N#CC1N=C1NCO  0.0
N#CC(=N)[C]NCO  17.2
N#CC1=C(NCO)N1  33.9

---

CC1=CN=[PH]=C1C=O  0.0
C/C(C=C=O)=C/N=P  25.6
CC(=C=C=O)/C=N\P  44.5
C[C@@H]1C(=C=O)[C@H]1N=P  51.9

---

NBC1CCCCC1  0.0
[BH2-]1[NH2+]C12CCCCC2  34.8
[BH3-][NH+]=C1CCCCC1  36.4

---

C[C@H](C#N)OCC[C@@H](O)S  0.0
C[C@@H]1N=C1S[C@H](O)CCO  27.5
C[C@@H]1N=C1OCC[C@@H](O)S  30.4